Computed reactions and their energies (gas phase, no zero-point energy; products apart; closed-shell steps only)

Reactant: C[Si](C)(C)c1cc(CC#N)on1
Product: C[Si](C)(C)C1=NO[C@H]2[C@H](C#N)[C@@H]12
Reaction energy: +118 ± 4 kJ/mol

Reactant: C[Si](C)(C)c1cc(CC#N)on1
Product: C[Si](C)(C)c1cc(C2C=N2)on1
Reaction energy: +174 ± 4 kJ/mol

Reactant: C[Si](C)(C)c1cc(CC#N)on1
Product: C[Si](C)(C)N=C=C/C(O)=C\C#N
Reaction energy: -76 ± 4 kJ/mol

* * *

Reactant: C=C(O)BOC1CO1
Product: C=C(O)BOCC=O
Reaction energy: -68 ± 2 kJ/mol

Reactant: C=C(O)BOC1CO1
Product: C=C(O)[BH-]1OCC=[O+]1
Reaction energy: -49 ± 2 kJ/mol

Reactant: C=C(O)BOC1CO1
Product: C=C1BOC(O)CO1
Reaction energy: -104 ± 2 kJ/mol

Reactant: C=C(O)BOC1CO1
Product: OC1=[BH-][O+]=CCOC1
Reaction energy: +120 ± 9 kJ/mol

Reactant: C=C(O)BOC1CO1
Product: O[C@]12BO[C@H](CC1)O2
Reaction energy: -132 ± 2 kJ/mol

Reactant: C=C(O)BOC1CO1
Product: CC(=O)BOC1CO1
Reaction energy: -2 ± 2 kJ/mol

* * *

Reactant: CC#CC1(Cl)CCC1=S
Product: C=C=C1[C@@]2(Cl)CC[C@@]12S
Reaction energy: +88 ± 3 kJ/mol

Reactant: CC#CC1(Cl)CCC1=S
Product: CC#CC1=CCC1=S.Cl
Reaction energy: +50 ± 3 kJ/mol

Reactant: CC#CC1(Cl)CCC1=S
Product: C=C=C=C1CCC1=S.Cl
Reaction energy: +90 ± 3 kJ/mol

Reactant: CC#CC1(Cl)CCC1=S
Product: C=C(Cl)C#CC.C=C=S
Reaction energy: +94 ± 3 kJ/mol